Computed reactions, easiest found (gas phase, electronic energies; relative to separate molecules; ±0.8 kcal/mol)

Reactant: B/C=C1/CC1C.OCC1C=NC1
Product: B[C@@H]([C@H]1C[C@H]1C)[C@H]1N=C[C@@H]1CO
Barrier: 29 kcal/mol
Reaction energy: -29 kcal/mol